Calculated start, saddle point and product (gas phase, electronic energies; ±0.6 kcal/mol)

C#C/C(C)=N\SCCC → C#CC(C)=N.CCC=S

Reactant (Å):
C -0.649 -3.432 1.517
C -0.716 -2.698 0.560
C -0.773 -1.805 -0.561
C -1.767 -2.101 -1.642
N -0.017 -0.769 -0.671
S 1.101 -0.443 0.547
C 1.761 1.076 -0.162
C 0.780 2.238 -0.183
C 0.393 2.724 1.205
H -0.584 -4.078 2.358
H -1.683 -1.352 -2.425
H -1.590 -3.091 -2.060
H -2.779 -2.091 -1.235
H 2.630 1.308 0.460
H 2.117 0.837 -1.163
H -0.106 1.934 -0.740
H 1.242 3.054 -0.744
H -0.068 1.924 1.782
H -0.316 3.549 1.145
H 1.267 3.075 1.754

Transition state (Å), 61.7 kcal/mol above it:
C -1.476 -3.516 1.129
C -1.098 -2.776 0.255
C -0.661 -1.919 -0.792
C -1.180 -2.118 -2.180
N 0.186 -0.974 -0.541
S 0.909 -0.339 0.921
C 1.367 1.071 0.003
C 0.608 2.349 0.300
C 0.910 2.982 1.655
H -1.798 -4.159 1.912
H -0.771 -1.364 -2.848
H -0.903 -3.108 -2.540
H -2.267 -2.057 -2.182
H 2.449 1.195 -0.016
H 0.608 -0.037 -1.078
H -0.467 2.162 0.221
H 0.853 3.065 -0.491
H 0.623 2.305 2.462
H 0.374 3.922 1.796
H 1.978 3.182 1.755

Product (Å), at 19.0 kcal/mol:
C -1.971 -4.123 0.286
C -1.556 -3.399 -0.584
C -1.115 -2.572 -1.682
C -1.812 -2.820 -2.992
N -0.192 -1.716 -1.467
S 1.283 0.315 0.985
C 1.924 1.792 1.087
C 1.160 3.067 1.257
C 1.504 3.734 2.588
H -2.313 -4.746 1.076
H -1.437 -2.145 -3.758
H -1.651 -3.850 -3.308
H -2.885 -2.679 -2.877
H 3.007 1.911 1.050
H 0.011 -1.206 -2.327
H 0.094 2.856 1.191
H 1.427 3.739 0.437
H 1.214 3.094 3.420
H 0.982 4.683 2.688
H 2.574 3.926 2.667

Bond lengths, start to saddle to product (Å; atoms in order): N5–S6 1.69, 1.75, 3.51; C7–H15 1.09, 1.72, 4.93; N5–H15 2.72, 1.16, 1.02